Isomers by computed energy, kcal/mol (electronic energies, gas phase; best shapes found; machine-learned potential)

CC1=C(C)CC1  0.0
C=CC1(C)CC1  3.2 ± 0.3
C=C=C(C)CC  7.5 ± 0.3

---

C=C/C(Cl)=C/F  0.0
F/C=C1/CC1Cl  21.2 ± 0.4
F[C@@H]1[C@H]2C[C@@]12Cl  29.1 ± 0.4

---

COC/C(O)=[NH+]/[S-]  0.0
COC/C(O)=N/S  4.3 ± 0.5
CO/C=C(\O)NS  15.9 ± 0.5

---

C=C1/C(=C/PC)CCC1C  0.0
CC1=C=CP(C)CCC1C  14.1 ± 0.7
C/C=C(/C)C(C)=C=CPC  25.9 ± 0.7
C=CC(C)C(C)=C=CPC  29.3 ± 0.7
CC#CC(C/C=C\C)PC  30.4 ± 0.7